Easiest reactions found, calculated (gas phase, no zero-point energy; products apart; machine-learned potential, ±0.02 eV)

reaction, barrier, reaction energy (eV)
CCC(O)(Cl)OCO >> CCC(=O)OCO.Cl  0.78  -0.25
CCC(O)(Cl)OCO >> C=O.CCC(=O)Cl.O  1.49  0.81
CCC(O)(Cl)OCO >> CCC(=O)Cl.OCO  1.82  0.21
CCC(O)(Cl)OCO >> C=O.CCC(O)(O)Cl  2.22  0.68
CCC(O)(Cl)OCO >> C/C=C(\O)Cl.OCO  3.34  1.05